[R]CC(=O)Cl with methoxymethyl cation (loss of chloromethane): computed barriers for 11 substituents R (gas phase, electronic energies; relative to the pair in contact; closed-shell steps only; lowest routes found; ±0.7 kcal/mol)

R = allyl: C=CCCC(=O)Cl.C=[O+]C → C=CCCC#[O+].C=O.CCl

barrier, kcal/mol
C#CCC(=O)Cl.C=[O+]C → C#CCC#[O+].C=O.CCl: 27
C=[O+]C.O=C(Cl)CCO → C=O.CCl.[O+]#CCCO: 46
C=[O+]C.O=C(O)CC(=O)Cl → C=O.CCl.O=C(O)CC#[O+]: 53
C=[O+]C.O=C(Cl)CB(O)O → C=O.CCl.[O+]#CCB(O)O: 53
C=CCCC(=O)Cl.C=[O+]C → C=CCCC#[O+].C=O.CCl: 55
C=CCC(=O)Cl.C=[O+]C → C=CCC#[O+].C=O.CCl: 55
C=[O+]C.CC(=O)Cl → C=O.CC#[O+].CCl: 55
C=[O+]C.O=C(Cl)Cc1ccc(F)cc1 → C=O.CCl.[O+]#CCc1ccc(F)cc1: 56
C=[O+]C.O=C(Cl)CC1CO1 → C=O.CCl.[O+]#CCC1CO1: 58
C=[O+]C.O=C(Cl)CCc1ccccc1 → C=O.CCl.[O+]#CCCc1ccccc1: 58
C=[O+]C.N#CCCC(=O)Cl → C=O.CCl.N#CCCC#[O+]: 59